Loss of water, calculated barrier and reaction energy (electronic energies, gas phase; products apart; closed-shell steps only; ±3 kJ/mol)

(barrier, reaction energy; kJ/mol)
CNCC(O)CBr>>CNC/C=C\Br.O  305  76
C[C@H](C(O)=S)[C@H](N)O>>CC(C=N)C(O)=S.O  241  59
C/C(F)=C(\Cl)C(C)O>>C=C(F)/C(Cl)=C\C.O  337  62
CCCC/C=C(/O)S>>CCCCC=C=S.O  175  63
CC(/C=N/O)(CN)CF>>CC(C#N)(CN)CF.O  252  -133
CC(=O)CNC(C)(O)F>>CC(=O)C/N=C(/C)F.O  261  64
CO[C@]1(N)CC[C@H](O)[C@H]1C>>COC1(N)CCC=C1C.O  281  45
CCS/C(=C(/C)O)C(C)C>>C=C=C(SCC)C(C)C.O  356  127
CC(NC(O)=S)S[SiH2]N>>CC(N=C=S)S[SiH2]N.O  258  85
CC/C=C/N=C/C(C)(O)S>>CC/C=C/N=C/C(C)=S.O  147  41
CC(O)(O)C1=CSCCO1>>C=C(O)C1=CSCCO1.O  305  67
CCC(NCO)OC>>C=NC(CC)OC.O  254  62